Calculated reactions (electronic energies, gas phase; closed-shell steps only; from a machine-learned potential)

CC(C)/C=N/CCO
1. CC(C)C1NCCO1; barrier 50 ± 1 kcal/mol
2. C=NCC(C)C.C=O; barrier 54 ± 1 kcal/mol
3. C=C/N=C/C(C)C.O; barrier 76 ± 1 kcal/mol
4. CCC.[C-]#[N+]CCO; barrier 90 ± 1 kcal/mol
5. C/N=C/C(C)C.C=O; barrier 95 ± 1 kcal/mol


NC/C=N/C[SiH3]
1. [CH2-]/[N+]([SiH3])=C/CN; barrier 36 ± 1 kcal/mol
2. NC/C=[NH+]/C[SiH2-]; barrier 57 ± 1 kcal/mol
3. N/C=C/NC[SiH3]; barrier 67 ± 1 kcal/mol
4. NC1CN1C[SiH3]; barrier 70 ± 1 kcal/mol


C=CC/N=C/C(C)(C)C
1. C=CC.CC(C)(C)C#N; barrier 45 ± 1 kcal/mol
2. CC1CN=C1C(C)(C)C; barrier 96 ± 1 kcal/mol


C=NCBr
1. C=[NH+][CH-]Br; barrier 78 ± 1 kcal/mol
2. Br.C1=NC1; barrier 79 ± 1 kcal/mol
3. C/N=C/Br; barrier 81 ± 1 kcal/mol
4. [C-]#[N+]CBr.[H][H]; barrier 97 ± 1 kcal/mol


C/N=C\c1ccncc1
1. C=[NH+][CH-]c1ccncc1; barrier 68 ± 1 kcal/mol
2. C=N[C@@H]1[C@H]2C=CN=C[C@H]21; barrier 71 ± 2 kcal/mol
3. C=N[C@H]1C2=CC=NC[C@H]21; barrier 86 ± 1 kcal/mol


FC/C=N/CC1CC1
1. C=CCC(CF)N=C; barrier 63 ± 1 kcal/mol
2. F/C=C/NCC1CC1; barrier 67 ± 1 kcal/mol
3. C1=CC1.C=NCCF; barrier 74 ± 1 kcal/mol
4. C=C=NCC1CC1.F; barrier 79 ± 1 kcal/mol
5. C=C/N=C/C1CC1.F; barrier 86 ± 1 kcal/mol